Computed reactions, easiest found (electronic energies, gas phase; reactants and products apart; closed-shell steps only)

product, barrier, reaction energy (kJ/mol)

From FC1CC=N1.N=CC(=O)F
N[C@H](C(=O)F)[C@H]1CC(F)=N1	139 ± 3	-138 ± 3  (addition)
O=C(F)CNC1CC(F)=N1	157 ± 3	-110 ± 3  (addition)
N=C[C@](O)(F)[C@@H]1CC(F)=N1	195 ± 3	-73 ± 3  (addition)
N=C[C@H](F)O[C@H]1CC(F)=N1	199 ± 3	-21 ± 3  (addition)
From C/C=C(/SC)C(O)C(C)C
C=C/C(=C\C(C)C)SC.O	277 ± 3	+50 ± 3  (loss of water)
C/C=C/SC.CC(C)C=O	348 ± 3	+56 ± 3
C/C=C(\C=O)SC.CCC	375 ± 3	+58 ± 3
CC=C=C(O)C(C)C.CS	380 ± 9	+139 ± 3  (loss of methanethiol)
From CCC1=C(C)CC(C=O)N1
C=C(C)/C(CC)=[NH+]\C=C\[O-]	205 ± 3	+138 ± 3  (ring opening)
CCC(=N)C1(C)CC=CO1	244 ± 3	+29 ± 3  ([3,7] sigmatropic shift)
C=C(C)/C(CC)=[NH+]\C=C/[O-]	255 ± 9	+110 ± 3  (ring opening)
C=C(C)/C(CC)=[NH+]/C=C/[O-]	273 ± 9	+112 ± 3  (ring opening)
CCC1=N[C@H]2CO[C@]1(C)C2	284 ± 3	+8 ± 3
CCC1=C(C)CC=N1.[C-]#[O+].[H][H]	285 ± 3	+119 ± 3
CC[C@]12N[C@H](C=C1C)[C@@H]2O	298 ± 3	+144 ± 3
CCC(=N)/C(C)=C\CC=O	321 ± 3	+44 ± 3
From O=C1NCC1(O)SS
O[C@]12CN[C@@]1(O)SS2	137 ± 2	+79 ± 2
O=C1CNC1=O.SS	221 ± 2	+74 ± 2
C=C(O)SS.N=C=O	223 ± 2	+23 ± 2  (retro-[2+2] cycloaddition)
C=[NH+]/C([O-])=C(\O)SS	228 ± 9	+134 ± 2  (ring opening)
NCC(=O)SS.[C-]#[O+]	228 ± 3	-11 ± 2  (loss of carbon monoxide)
OC1=NCC1(O)SS	266 ± 2	+63 ± 2  ([1,3] hydrogen shift)
O=C(S)NCC(O)=S	270 ± 9	-75 ± 2